Easiest reactions found, calculated (electronic energies, gas phase; reactants and products apart)

Reactions of C/C=[O+]/c1ccccc1
1. C[C@@H]1[O+]=C2C=CC=C[C@H]21; barrier 118 ± 2 kJ/mol   reaction energy 75 ± 2 kJ/mol  (ring closure (ring of 4))
2. c1ccc([O+]2CC2)cc1; barrier 220 ± 9 kJ/mol   reaction energy 115 ± 2 kJ/mol
3. CC1[O+]=C2C=CC1C=C2; barrier 406 ± 2 kJ/mol   reaction energy 286 ± 2 kJ/mol  (ring closure (ring of 6))


Reactions of CP[C@@](N)(O)[C@@](C)(S)OCN
1. CPC(N)(O)C(C)=S.NCO; barrier 172 ± 3 kJ/mol   reaction energy 36 ± 3 kJ/mol
2. C=N.CP[C@@](N)(O)[C@](C)(O)S; barrier 197 ± 3 kJ/mol   reaction energy 63 ± 3 kJ/mol
3. C/P=C(\N)C(C)(S)OCN.O; barrier 220 ± 3 kJ/mol   reaction energy 45 ± 3 kJ/mol  (loss of water)
4. C/P=C(/N)C(C)(S)OCN.O; barrier 230 ± 3 kJ/mol   reaction energy 54 ± 3 kJ/mol  (loss of water)
5. CPC(=N)C(C)(S)OCN.O; barrier 237 ± 3 kJ/mol   reaction energy 56 ± 3 kJ/mol  (loss of water)


Reactions of CPOC(O)F.F/C(Cl)=N\CBr
1. CPOC(F)O/C(Cl)=N\CBr.F; barrier 196 ± 4 kJ/mol   reaction energy -7 ± 4 kJ/mol
2. CP(Cl)OC(O)F.F/C=N\CBr; barrier 198 ± 4 kJ/mol   reaction energy -114 ± 4 kJ/mol
3. CP(F)OC(O)F.Cl/C=N/CBr; barrier 221 ± 4 kJ/mol   reaction energy -135 ± 4 kJ/mol


Reactions of C=C=C(CCl)C(=O)Cl
1. C=C(Cl)C(=C=O)CCl; barrier 149 ± 2 kJ/mol   reaction energy -11 ± 2 kJ/mol  ([1,3] shift of a group)
2. C#C/C(CCl)=C(\O)Cl; barrier 215 ± 3 kJ/mol   reaction energy 66 ± 2 kJ/mol  ([1,5] hydrogen shift)
3. C=C(Cl)C(=C)C(=O)Cl; barrier 216 ± 2 kJ/mol   reaction energy -45 ± 2 kJ/mol  ([1,3] shift of a group)
4. C#CC(=C)C(=O)Cl.Cl; barrier 221 ± 3 kJ/mol   reaction energy 82 ± 2 kJ/mol  (loss of hydrogen chloride)
5. C#CC(=C=O)CCl.Cl; barrier 223 ± 2 kJ/mol   reaction energy 126 ± 2 kJ/mol  (loss of hydrogen chloride)


Reactions of C=C(OCO)C(N)=O
1. C=O.CC(=O)C(N)=O; barrier 146 ± 2 kJ/mol   reaction energy 18 ± 2 kJ/mol  (loss of formaldehyde)
2. C=C(O)C(N)=O.C=O; barrier 216 ± 2 kJ/mol   reaction energy 53 ± 2 kJ/mol  (loss of formaldehyde)
3. N/C(O)=C1/COCO1; barrier 271 ± 2 kJ/mol   reaction energy 90 ± 2 kJ/mol
4. NC(=O)C1COCO1; barrier 322 ± 2 kJ/mol   reaction energy -22 ± 2 kJ/mol


Reactions of C/C(=C\Cl)CF.C=C=NC#CC
1. C=C1N=C=C(C)[C@@H](Cl)[C@]1(C)CF; barrier 106 ± 4 kJ/mol   reaction energy -123 ± 4 kJ/mol  ([4+2] cycloaddition)
2. C#CN(C#CC)[C@@H](Cl)[C@H](C)CF; barrier 193 ± 4 kJ/mol   reaction energy -22 ± 4 kJ/mol  (addition)